Calculated relative energies of isomers, kcal/mol (electronic energies, gas phase; best shapes found; ±0.5 kcal/mol)

isomer,energy
OC1OCN(O)O1,0.0
O=NOCOCO,3.3
O=[N+]([O-])COCO,5.2
[O-]/[N+](O)=C\OCO,16.9

---

isomer,energy
CC[C@@]1(C)ON[C@](C)(O)[C@@H]1C,0.0
CC[C@@](C)(ON)[C@@H](C)C(C)=O,8.8
CC[C@@](C)([NH2+][O-])[C@@H](C)C(C)=O,18.1